Calculated reactions, lowest barriers found (electronic energies, gas phase; relative to separate molecules; products apart, ions in contact)

Start: CC(=O)c1ccc[nH]1
  CC(=O)C1=NCC=C1   ΔE = 19.8 ± 0.6 kcal/mol, activation energy 53.0 ± 0.6 kcal/mol  ([1,5] hydrogen shift)
  CC(=O)C1C=CC=N1   ΔE = 23.5 ± 0.6 kcal/mol, activation energy 54.6 ± 0.6 kcal/mol  ([1,5] hydrogen shift)
  C=C(O)c1ccc[nH]1   ΔE = 15.7 ± 0.6 kcal/mol, activation energy 69.1 ± 0.6 kcal/mol  ([1,3] hydrogen shift)
  C.O=C=C1C=CC=N1   ΔE = 40.4 ± 0.6 kcal/mol, activation energy 73.3 ± 0.6 kcal/mol  (loss of methane)
  C=C=O.c1cc[nH]c1   ΔE = 36.9 ± 0.6 kcal/mol, activation energy 82.7 ± 0.6 kcal/mol  (loss of ketene)
  CC1C=CC(=C=O)N1   ΔE = 44.8 ± 0.6 kcal/mol, activation energy 100.8 ± 2.1 kcal/mol  ([1,5] shift of a group)


Start: N#CN1NSC2=C1OC2
  C=C1SNN(C#N)C1=O   ΔE = -58.3 ± 0.6 kcal/mol, activation energy 17.7 ± 0.6 kcal/mol  (ring opening)
  N#C[N+]1=NSC2CO[C-]21   ΔE = 7.6 ± 2.1 kcal/mol, activation energy 51.6 ± 0.6 kcal/mol  (hydrogen shift)
  N=C1N2NSC3=COC132   ΔE = 22.0 ± 0.6 kcal/mol, activation energy 77.8 ± 0.6 kcal/mol


Start: FC(F)(F)c1ccc(C(Cl)C[S-])cc1
  FC(F)(F)C1=CC2SCC=C2C=C1.[Cl-]   ΔE = 6.2 ± 1.0 kcal/mol, activation energy 25.0 ± 1.0 kcal/mol  (loss of chloride)
  FC(F)(F)c1ccc([C-](Cl)CS)cc1   ΔE = 17.1 ± 1.0 kcal/mol, activation energy 35.5 ± 1.0 kcal/mol  ([1,3] hydrogen shift)
  FC(F)(F)c1ccc(/C=C/S)cc1.[Cl-]   ΔE = -8.2 ± 1.0 kcal/mol, activation energy 39.8 ± 1.0 kcal/mol  (loss of chloride)
  FC(F)(F)c1ccc(SC[CH-]Cl)cc1   ΔE = 44.3 ± 1.0 kcal/mol, activation energy 53.6 ± 1.0 kcal/mol  ([1,3] shift of a group)


Start: [S-]CC(Cl)Cl
  ClC1CS1.[Cl-]   ΔE = -9.3 ± 0.3 kcal/mol, activation energy 9.1 ± 0.4 kcal/mol  (loss of chloride)
  S=CCCl.[Cl-]   ΔE = -12.2 ± 0.3 kcal/mol, activation energy 38.2 ± 0.4 kcal/mol  (loss of chloride)
  SC[C-](Cl)Cl   ΔE = 31.5 ± 0.3 kcal/mol, activation energy 39.6 ± 0.4 kcal/mol  ([1,3] hydrogen shift)
  S/C=C/Cl.[Cl-]   ΔE = -4.1 ± 0.4 kcal/mol, activation energy 42.9 ± 0.4 kcal/mol  (loss of chloride)


Start: CCCNS.NC1=CCNN1
  CCCNSC1(N)CCNN1   ΔE = -21.4 ± 0.8 kcal/mol, activation energy 14.5 ± 0.8 kcal/mol  (addition)


Start: C=C([O-])C#CC
  C/[C-]=C1\CC1=O   ΔE = 41.5 ± 0.3 kcal/mol, activation energy 44.0 ± 0.3 kcal/mol  (ring closure (ring of 3))
  CC1=C=C([O-])C1   ΔE = 14.7 ± 0.3 kcal/mol, activation energy 46.5 ± 0.2 kcal/mol  (ring closure (ring of 4))
  C=C=C=C(C)[O-]   ΔE = -4.2 ± 0.2 kcal/mol, activation energy 48.8 ± 0.3 kcal/mol  ([1,5] hydrogen shift)
  [CH-]=C(O)C#CC   ΔE = 37.3 ± 0.2 kcal/mol, activation energy 58.9 ± 0.3 kcal/mol  ([1,3] hydrogen shift)
  C=C[C-]1OC1=C   ΔE = 39.3 ± 0.2 kcal/mol, activation energy 74.8 ± 0.2 kcal/mol


Start: C#CCc1ccc(C(F)(F)F)[nH]1
  C#CCC1=NC(C(F)(F)F)C=C1   ΔE = 13.3 ± 0.8 kcal/mol, activation energy 52.1 ± 0.8 kcal/mol  ([1,5] hydrogen shift)
  FC(F)(F)C1=CC2C=CC=C2N1   ΔE = -1.7 ± 0.8 kcal/mol, activation energy 69.7 ± 0.8 kcal/mol


Start: CC(C)(C)c1ccc(C#N)[nH]1
  CC(C)(C)C1C=CC(C#N)=N1   ΔE = 19.0 ± 0.8 kcal/mol, activation energy 49.9 ± 0.8 kcal/mol  ([1,5] hydrogen shift)
  CC(C)(C)C1=NC(C#N)C=C1   ΔE = 18.6 ± 0.8 kcal/mol, activation energy 53.5 ± 0.8 kcal/mol  ([1,5] hydrogen shift)
  [C-]#[N+]c1ccc(C(C)(C)C)[nH]1   ΔE = 24.8 ± 0.8 kcal/mol, activation energy 60.3 ± 0.8 kcal/mol  ([1,2] shift of a group)
  CC(C)(C)C=C=CC(=N)C#N   ΔE = 46.4 ± 0.8 kcal/mol, activation energy 108.9 ± 0.8 kcal/mol